Computed reactions, easiest found (gas phase, no zero-point energy; relative to separate molecules; machine-learned potential)

{
 "reactant": "CNN1CCC(=N)N1F",
 "reactions_kcal_mol": [
  {
   "product": "C/N=N/CC/C(N)=N/F",
   "barrier": 18,
   "reaction_energy": -29,
   "error": 1
  },
  {
   "product": "C/N=N/CCC(=N)NF",
   "barrier": 34,
   "reaction_energy": -12,
   "error": 1
  },
  {
   "product": "C/N=N\\CC/C(N)=N/F",
   "barrier": 44,
   "reaction_energy": -21,
   "error": 1
  },
  {
   "product": "CN/N=C/CC(=N)NF",
   "barrier": 45,
   "reaction_energy": -16,
   "error": 2
  },
  {
   "product": "CN/N=C/C/C(N)=N\\F",
   "barrier": 49,
   "reaction_energy": -24,
   "error": 2
  },
  {
   "product": "CNC(=N)CC/N=N/F",
   "barrier": 50,
   "reaction_energy": -36,
   "error": 1
  }
 ]
}

{
 "reactant": "NC(N)C[SiH3].[C]1C=P[SiH2]O1",
 "reactions_kcal_mol": [
  {
   "product": "NC(N)C[SiH2]C1C=P[SiH2]O1",
   "barrier": 0,
   "reaction_energy": -77,
   "error": 2,
   "type": "addition"
  }
 ]
}